Calculated reactions, lowest barriers found (gas phase, electronic energies; products apart; closed-shell steps only)

From C=C=C(C=S)C(C)(N)Cl
1. C#C/C(C=S)=C(\C)N.Cl; reaction energy 4 ± 1 kcal/mol, activation energy 22 ± 1 kcal/mol  (loss of hydrogen chloride)
2. C#C/C(=C\S)C(C)(N)Cl; reaction energy 2 ± 1 kcal/mol, activation energy 32 ± 1 kcal/mol  ([1,5] hydrogen shift)
3. C=C=C=CS.CC(=N)Cl; reaction energy 29 ± 1 kcal/mol, activation energy 45 ± 1 kcal/mol

---

From C=C(Cl)C(C)(C)C1(C)CC1
1. C=C(C)CCC(Cl)=C(C)C; reaction energy -10 ± 1 kcal/mol, activation energy 66 ± 1 kcal/mol
2. C#CC(C)(C)C1(C)CC1.Cl; reaction energy 30 ± 1 kcal/mol, activation energy 66 ± 1 kcal/mol  (loss of hydrogen chloride)
3. C=C1CC1.CC(C)=C(C)Cl; reaction energy 33 ± 1 kcal/mol, activation energy 66 ± 1 kcal/mol
4. C=CC(C)C(C)(C)C(=C)Cl; reaction energy -5 ± 1 kcal/mol, activation energy 68 ± 1 kcal/mol
5. C=C(Cl)C(C)(C)/C(C)=C\C; reaction energy -3 ± 1 kcal/mol, activation energy 72 ± 1 kcal/mol
6. C=C(Cl)C(C)(C)C(=C)CC; reaction energy -6 ± 1 kcal/mol, activation energy 78 ± 2 kcal/mol

---

From CCC/N=C(\Cl)C(C)C
1. C=C.C=NC(Cl)C(C)C; reaction energy 37 ± 1 kcal/mol, activation energy 61 ± 1 kcal/mol  (loss of ethylene)
2. C=CC.CC(C)C(=N)Cl; reaction energy 21 ± 1 kcal/mol, activation energy 74 ± 1 kcal/mol  (loss of propene)
3. CC(C)/C=N/CCCCl; reaction energy 6 ± 1 kcal/mol, activation energy 76 ± 1 kcal/mol